Computed reactions, easiest found (electronic energies, gas phase; products apart; closed-shell steps only; machine-learned potential)

# OCC[C@@H]1CC[C@H](CO)C1

| product | reaction energy (kJ/mol) | barrier (kJ/mol) | kind |
|---|---|---|---|
| C=C[C@@H]1CC[C@H](CO)C1.O | 48 ± 2 | 300 ± 2 | loss of water |
| C=C1CCC(CCO)C1.O | 45 ± 2 | 306 ± 2 | loss of water |
| C=O.OCCC1CCCC1 | 84 ± 2 | 389 ± 2 | loss of formaldehyde |

# C=C=C=CC(C=O)CN

| product | reaction energy (kJ/mol) | barrier (kJ/mol) | kind |
|---|---|---|---|
| C#CC=C.NCC=C=O | 74 ± 3 | 254 ± 3 |  |
| CC#C/C=C(\C=O)CN | -69 ± 3 | 263 ± 3 | [1,5] hydrogen shift |
| C=C=C1C=C(CN)CO1 | -43 ± 3 | 269 ± 9 |  |
| C=Cc1cc(CN)co1 | -177 ± 3 | 298 ± 3 |  |

# C=CSC(Cl)(CN)N=C

| product | reaction energy (kJ/mol) | barrier (kJ/mol) | kind |
|---|---|---|---|
| NC/C(Cl)=N\CCC=S | -11 ± 3 | 111 ± 3 | [3,3] sigmatropic shift |
| C/N=C(\Cl)CN.C=C=S | 60 ± 3 | 191 ± 3 |  |
| C=N/C(Cl)=C\N.CC=S | 48 ± 3 | 195 ± 3 |  |
| C=NC1(Cl)CNCCS1 | -65 ± 3 | 228 ± 3 |  |